Calculated reactions, lowest barriers found (gas phase, no zero-point energy; products apart; machine-learned potential, ±3 kJ/mol)

reactant: CNC(C)(N)/C(C)=C/C#CO
product: CC(=N)/C(C)=C/C#CO.CN
barrier: 222 kJ/mol
reaction energy: 45 kJ/mol

reactant: CNC(C)(N)/C(C)=C/C#CO
product: C.C/N=C(N)/C(C)=C/C#CO
barrier: 331 kJ/mol
reaction energy: 12 kJ/mol